Easiest reactions found, calculated (electronic energies, gas phase; products apart; closed-shell steps only; from a machine-learned potential)

COC(=O)CN(C)C(=O)CN(C)C
  COC1(O)CN(C)/C(=C/N(C)C)O1   barrier 68.6 ± 0.9 kcal/mol; ΔE 32.6 ± 0.9 kcal/mol
  C.C=NCC(=O)N(C)CC(=O)OC   barrier 90.3 ± 2.2 kcal/mol; ΔE 11.0 ± 0.9 kcal/mol  (loss of methane)